Addition, calculated (electronic energies, gas phase; relative to separate molecules; closed-shell steps only; ±0.8 kcal/mol)

barrier in kcal/mol
CC1=C(C=N)C1.Oc1ncco1>>C[C@]1(n2ccoc2=O)C[C@@H]1C=N  13.9
CB(O)N1CC1.SN=C1CNC1>>CB(OC1(NS)CNC1)N1CC1  44.3
CPC=C=O.O=C(O)B1CC1>>C/P=C/C(=O)OC(O)B1CC1  42.6
N/C=N\OC=O.O=C1PC1F>>N=CN(OC=O)[C@]1(O)P[C@H]1F  35.8
BrC1N=NCO1.C=NC1CC1=C>>C=N[C@H]1C[C@@]1(C)N1N=CO[C@H]1Br  33.4
FC12CN1CO2.N=NC(=O)CO>>[O-]/C(CO)=N\[NH2+][C@H]1N2CO[C@]12F  47.3
ClC1[CH-][N+]#CO1.OC1=COCP1>>OC1=COCP1[C@H]1N=C[C@H](Cl)O1  1.8
C=C/N=C\C=O.N[C@H]1O[C@H]2ON21>>C=C/N=C\[C@H](O)N[C@H]1O[C@H]2ON21  37.2
C1=NOCC1.N/C(F)=C(\N)S>>N=C(S)C(N)(F)N1CCCO1  36.5
CN1[C]C=NC1.N=C=C(O)SF>>CN1C[N-]C=C1C(=N)C(=O)[SH+]F  48.6
BC(C)OC=C.CC1ON=C1Br>>B[C@H](C)O[C@H](C)N1OC(C)=C1Br  36.5
C=C=C(C)C=C.NC(=O)C1=CS1>>C=C=C(C)C(C)NC(=O)C1=CS1  60.9
C1=C[C@H]2S[C@H]2N1.N=C(Cl)C=O>>N=C(Cl)[C@@H](O)[C@H]1C=N[C@@H]2S[C@H]12  24.1
C[SiH2]C1CO1.FC1=CC(F)P1>>C[Si@H]([C@H]1CO1)[C@]1(F)C[C@@H](F)P1  64.2
CCC#CC#N.CN(C)/C=N/O>>CC/C=C(\C#N)O/N=C/N(C)C  50.8